Dissociation: 6 computed examples (gas phase, electronic energies; products in contact; closed-shell steps only)

(barrier, reaction energy; kJ/mol)
- C/C=C(\O)C(Cl)NO → C/C=C(O)/C=[NH+]\O.[Cl-]: 44 ± 2, +41 ± 2
- CC#CN(CN)CCN → C=[NH2+].CC#C[N-]CCN: 280 ± 9, +271 ± 9
- NC(Cl)N(N)CSCS → N/C=[N+](/N)CSCS.[Cl-]: 43 ± 3, +18 ± 3
- C=C=NCNP(N)Cl → C=C=NCNP=[NH2+].[Cl-]: 137 ± 2, +81 ± 2
- C=C[C@H]1SSC(C)=C[C@]1(N)Cl → C=CC1SSC(C)=CC1=[NH2+].[Cl-]: 74 ± 3, +4 ± 3
- OC[Cl+]CCCBr → C=[OH+].ClCCCBr: 39 ± 2, -2 ± 2